Calculated start, saddle point and product (gas phase, no zero-point energy; machine-learned potential, ±0.8 kcal/mol)

C=C/C(=C(/C)Br)C(C)(F)CC → C=C/C(C(=C)CC)=C(/C)Br.F (loss of hydrogen fluoride)

Start (Å)
C 1.826 1.268 -1.998
C 0.623 0.694 -2.007
C 0.135 -0.188 -0.918
C 0.716 -1.358 -0.618
C 0.457 -2.314 0.505
Br 2.123 -2.039 -1.722
C -1.058 0.414 -0.171
C -2.067 -0.537 0.446
F -1.796 1.088 -1.170
C -0.608 1.502 0.799
C 0.296 1.013 1.920
H 2.135 1.925 -2.799
H 2.533 1.082 -1.201
H -0.074 0.913 -2.803
H -0.190 -1.895 1.264
H 0.018 -3.237 0.127
H 1.405 -2.576 0.972
H -3.007 0.007 0.522
H -1.786 -0.852 1.447
H -2.219 -1.418 -0.175
H -1.510 1.963 1.206
H -0.094 2.263 0.211
H 1.208 0.569 1.526
H -0.198 0.271 2.549
H 0.579 1.845 2.563

Saddle point (Å), 52.2 kcal/mol above the start
C 1.815 1.182 -1.991
C 0.564 0.744 -1.855
C 0.146 -0.246 -0.835
C 0.680 -1.474 -0.682
C 0.473 -2.463 0.424
Br 1.942 -2.133 -1.938
C -0.876 0.226 0.126
C -1.990 -0.561 0.506
F -2.120 1.116 -1.268
C -0.587 1.488 0.868
C 0.397 1.173 2.001
H 2.055 1.931 -2.732
H 2.624 0.806 -1.380
H -0.247 1.157 -2.438
H -0.119 -2.051 1.234
H -0.011 -3.363 0.043
H 1.444 -2.760 0.815
H -2.508 0.145 -0.373
H -2.454 -0.328 1.456
H -2.031 -1.589 0.178
H -1.519 1.885 1.265
H -0.161 2.221 0.190
H 1.336 0.788 1.607
H -0.015 0.434 2.688
H 0.610 2.078 2.564

Product (Å), 4.6 kcal/mol from the start
C 1.798 1.057 -1.977
C 0.564 0.624 -1.710
C 0.216 -0.356 -0.659
C 0.771 -1.566 -0.490
C 0.513 -2.540 0.615
Br 2.050 -2.246 -1.726
C -0.854 0.120 0.268
C -2.019 -0.531 0.387
F -2.808 1.477 -1.803
C -0.559 1.386 1.027
C 0.612 1.203 1.989
H 1.964 1.801 -2.744
H 2.661 0.678 -1.449
H -0.276 1.057 -2.243
H -0.125 -2.105 1.378
H 0.038 -3.441 0.226
H 1.459 -2.840 1.063
H -2.503 0.897 -1.146
H -2.790 -0.173 1.058
H -2.213 -1.441 -0.167
H -1.454 1.695 1.569
H -0.320 2.178 0.315
H 1.507 0.890 1.455
H 0.382 0.445 2.739
H 0.833 2.136 2.506

Bond lengths, start to saddle to product (Å; atoms in order): C7–F9 1.41, 2.07, 3.15; C8–H18 1.09, 1.24, 2.15; F9–H18 2.35, 1.38, 0.93